Computed reactions, easiest found (gas phase, no zero-point energy; products apart)

reaction, barrier, reaction energy (kJ/mol)
C=C(/C=C/F)CC#N>>N#CCC1=CC(F)C1,166 ± 2,32 ± 2
C=C(/C=C/F)CC#N>>C#CC(=C)CC#N.F,326 ± 2,106 ± 2
C=C(/C=C/F)CC#N>>C=C1CC2=N[C@H](F)[C@@H]12,396 ± 2,243 ± 2
C=C(/C=C/F)CC#N>>C=C1C[C]N/C1=C\F,401 ± 2,162 ± 2
C=C(/C=C/F)CC#N>>C=C1C=C(F)C(=N)C1,403 ± 2,-26 ± 2
C=CC(=C)F>>FC1=CCC1,196 ± 3,43 ± 2
C=CC(=C)F>>C#CC=C.F,320 ± 1,119 ± 2
C=CC(=C)F>>C=C=C=C.F,363 ± 2,154 ± 2
C=CC(=C)F>>CC1C=C1F,454 ± 2,173 ± 2
C#CCC(=C)/C=C\C>>C#CC/C(C)=C/C=C,160 ± 1,-15 ± 1
C#CCC(=C)/C=C\C>>C#C/C=C\C.C=C=C,287 ± 1,140 ± 1
C#CCC(=C)/C=C\C>>C=CC1C=CCC1=C,386 ± 9,-117 ± 1